Lowest calculated barriers found (gas phase, electronic energies; products apart; closed-shell steps only)

{
 "reactant": "C=C(Br)C(Cl)(Br)CSC",
 "reactions_kj_mol": [
  {
   "product": "Br.C=C(Br)/C(Cl)=C/SC",
   "barrier": 205,
   "reaction_energy": 50,
   "error": 9,
   "type": "loss of hydrogen bromide"
  },
  {
   "product": "C[C@@]1(Br)CSC[C@]1(Cl)Br",
   "barrier": 259,
   "reaction_energy": -104,
   "error": 9
  },
  {
   "product": "CSC[C@@]1(Br)C[C@]1(Cl)Br",
   "barrier": 262,
   "reaction_energy": 38,
   "error": 9
  },
  {
   "product": "C=C(Br)[C@@H](Cl)[C@H](Br)SC",
   "barrier": 291,
   "reaction_energy": -16,
   "error": 3
  }
 ]
}

{
 "reactant": "CC(F)(CCl)CBr",
 "reactions_kj_mol": [
  {
   "product": "C/C(=C\\Cl)CBr.F",
   "barrier": 255,
   "reaction_energy": 61,
   "error": 2,
   "type": "loss of hydrogen fluoride"
  },
  {
   "product": "CC(Cl)(CF)CBr",
   "barrier": 257,
   "reaction_energy": 10,
   "error": 2
  },
  {
   "product": "C/C(=C/Br)CCl.F",
   "barrier": 259,
   "reaction_energy": 69,
   "error": 2,
   "type": "loss of hydrogen fluoride"
  },
  {
   "product": "C=C(CCl)CBr.F",
   "barrier": 260,
   "reaction_energy": 67,
   "error": 2,
   "type": "loss of hydrogen fluoride"
  },
  {
   "product": "C/C(=C\\Br)CCl.F",
   "barrier": 268,
   "reaction_energy": 67,
   "error": 2,
   "type": "loss of hydrogen fluoride"
  },
  {
   "product": "CCC(F)(Br)CCl",
   "barrier": 315,
   "reaction_energy": 10,
   "error": 2
  },
  {
   "product": "CC(F)(Br)CCCl",
   "barrier": 316,
   "reaction_energy": 3,
   "error": 2
  },
  {
   "product": "CC(F)(Cl)CCBr",
   "barrier": 334,
   "reaction_energy": 4,
   "error": 2
  }
 ]
}

{
 "reactant": "CC(=O)C(C)CCC=N",
 "reactions_kj_mol": [
  {
   "product": "CC1=C(C)OC(N)CC1",
   "barrier": 153,
   "reaction_energy": -19,
   "error": 3
  },
  {
   "product": "C/C(O)=C(/C)CCC=N",
   "barrier": 308,
   "reaction_energy": 49,
   "error": 3,
   "type": "[1,3] hydrogen shift"
  },
  {
   "product": "C/C=C\\CC=N.CC=O",
   "barrier": 332,
   "reaction_energy": 128,
   "error": 3,
   "type": "loss of acetaldehyde"
  },
  {
   "product": "C/C=C/CC=N.CC=O",
   "barrier": 345,
   "reaction_energy": 123,
   "error": 3,
   "type": "loss of acetaldehyde"
  },
  {
   "product": "CC(=O)[C@@H]1CC[C@@H](N)C1",
   "barrier": 365,
   "reaction_energy": -44,
   "error": 3
  }
 ]
}

{
 "reactant": "BOC(PF)=C(C)C",
 "reactions_kj_mol": [
  {
   "product": "CC(C)=C(P)OBF",
   "barrier": 169,
   "reaction_energy": -130,
   "error": 2
  },
  {
   "product": "CC1=C(PF)OBC1.[H][H]",
   "barrier": 187,
   "reaction_energy": 35,
   "error": 2,
   "type": "loss of hydrogen"
  },
  {
   "product": "BO/C(=P\\F)C(C)C",
   "barrier": 206,
   "reaction_energy": -10,
   "error": 2,
   "type": "[1,3] hydrogen shift"
  },
  {
   "product": "BO.CC(C)=C=PF",
   "barrier": 275,
   "reaction_energy": 66,
   "error": 2
  },
  {
   "product": "BOC(=P)C(C)(C)F",
   "barrier": 294,
   "reaction_energy": 83,
   "error": 2,
   "type": "[1,3] shift of a group"
  },
  {
   "product": "B=O.CC(C)=CPF",
   "barrier": 300,
   "reaction_energy": -36,
   "error": 2
  }
 ]
}